Calculated reactions (gas phase, electronic energies; relative to separate molecules; closed-shell steps only)

C[C:3](C)(/C=[N:4]\C)[O:2]C=[CH2:1] → C[C:3](C)=C[N:4](C)[CH2:1]C=[O:2] ([3,3] sigmatropic shift): broken O2-C3; formed C1-N4; Ea = 45.5 ± 0.7 kcal/mol

C=C[O:1][C:2](C)(/C=N\C)[CH3:3] → C/N=C\[C:2](C)=[CH2:3].C=C[OH:1] (fragmentation): broken O1-C2, C3-H4; formed O1-H4; Ea = 64.2 ± 0.7 kcal/mol

C=COC(C)(C)/C=[N:1]\[CH3:2] → C=COC(C)(C)/C=[NH+:1]\[CH2-:2] ([1,2] hydrogen shift): broken C2-H3; formed N1-H3; Ea = 68.1 ± 0.6 kcal/mol

CS[CH:1]([OH:2])[N:3]=C=[C:4]=CCCl → CS[CH:1]=[O:2].ClC/C=[CH:4]/C#[N:3] (fragmentation): broken C1-N3, O2-H5; formed C4-H5; Ea = 18.0 ± 0.7 kcal/mol

O[CH:3](N=[C:4]=C=CCCl)[S:2][CH3:1] → O/[CH:3]=N\[CH:4]=C=CCCl.[CH2:1]=[S:2] (fragmentation): broken C1-H5, S2-C3; formed C4-H5; Ea = 39.4 ± 0.7 kcal/mol

C[S:1][CH:2](N=C=C=CCCl)[OH:3] → C[SH:1].ClCC=C=C=N[CH:2]=[O:3] (loss of methanethiol): broken S1-C2, O3-H4; formed S1-H4; Ea = 45.4 ± 0.7 kcal/mol

CS[CH:1](O)N=C=[C:2]=CCCl → CS/[C:1](O)=N/[C]/[CH:2]=C/CCl ([1,4] hydrogen shift): broken C1-H3; formed C2-H3; Ea = 48.0 ± 0.8 kcal/mol

CCC[O:3][NH:2][CH2:1]CC → CCC[OH:3].CC[CH:1]=[NH:2] (fragmentation): broken C1-H4, N2-O3; formed O3-H4; Ea = 58.7 ± 0.6 kcal/mol

CCC[NH:1][O:2][CH2:3]CC → CCC[NH2:1].CC[CH:3]=[O:2] (fragmentation): broken N1-O2, C3-H4; formed N1-H4; Ea = 59.5 ± 2.1 kcal/mol

CCC[O:4][NH:3][CH2:2][CH2:1]C → CCC[O:4][CH2:2][NH:3][CH2:1]C (rearrangement): broken C1-C2, N3-O4; formed C1-N3, C2-O4; Ea = 86.8 ± 0.7 kcal/mol

CCCON[CH2:3][CH2:2][CH3:1] → CCCON[CH:3]=[CH2:2].[CH4:1] (loss of methane): broken C1-C2, C3-H4; formed C1-H4; Ea = 98.8 ± 2.1 kcal/mol

C/[CH:2]=[CH:3]/C(N)F.CN(C)/C=N/[OH:1] → CN(C)/C=N/[O:1][C@@H:3]([C@H](N)F)[CH2:2]C (addition): broken O1-H4; formed O1-C3, H4-C2; Ea = 58.2 ± 0.8 kcal/mol

COC[O:1][CH:2](CN)[CH3:3] → COC[OH:1].NC[CH:2]=[CH2:3] (fragmentation): broken O1-C2, C3-H4; formed O1-H4; Ea = 66.9 ± 0.6 kcal/mol

COCO[CH:1](C)C[NH2:2] → COCO[C-:1](C)C[NH3+:2] ([1,3] hydrogen shift): broken C1-H3; formed N2-H3; Ea = 74.7 ± 0.6 kcal/mol

C[O:1][CH2:2][O:3][CH:4](C)CN → C[O:1][CH:4](C)CN.[CH2:2]=[O:3] (loss of formaldehyde): broken O1-C2, O3-C4; formed O1-C4; Ea = 74.7 ± 0.6 kcal/mol

C[CH:5](CN)[O:4][CH2:3][O:2][CH3:1] → C[CH2:5]CN.[CH2:1]=[O:2].[CH2:3]=[O:4] (fragmentation): broken C1-H6, O2-C3, O4-C5; formed C5-H6; Ea = 90.7 ± 0.6 kcal/mol

C/C([O:3][CH2:2]C#[C:1]C)=[CH:4]\S → CC(=[O:3])[CH:4](S)[C:1](C)=C=[CH2:2] ([3,3] sigmatropic shift): broken C2-O3; formed C1-C4; Ea = 30.2 ± 0.6 kcal/mol

CC#CCO/[C:1](C)=C/[SH:2] → CC#CCO[CH:1](C)C=[S:2] ([1,3] hydrogen shift): broken S2-H3; formed C1-H3; Ea = 67.3 ± 0.6 kcal/mol

C1=NOCN1[NH2:1].O=C1[CH:2]=[C:3]1Br → O=C1[C@@H:2]([NH:1]N2C=NOC2)[C@@H:3]1Br (addition): broken N1-H4; formed N1-C2, H4-C3; Ea = 38.4 ± 0.8 kcal/mol

BrC1=[CH:3]C1=[O:2].NN1CON=[CH:1]1 → NN1CON=[C:1]1[CH:3]1C(Br)=C1[OH:2] (addition): broken C1-H4; formed C1-C3, H4-O2; Ea = 60.7 ± 0.8 kcal/mol

C#C/[C:1](C)=N/[C:2](C)(C)[CH2:3][CH3:4] → C#C[CH:1](C)N=[C:2](C)C.[CH2:3]=[CH2:4] (loss of ethylene): broken C2-C3, C4-H5; formed C1-H5; Ea = 60.2 ± 0.7 kcal/mol

C/C(C#[CH:1])=[N:2]\C(C)(C)C[CH3:3] → CC1=C=[CH:1][CH2:3]CC(C)(C)[NH:2]1 (rearrangement): broken C3-H4; formed C1-C3, N2-H4; Ea = 78.4 ± 0.7 kcal/mol

CCC(C)(/[N:3]=C(\C)[C:2]#[CH:1])[CH3:4] → CCC1(C)[N:3]2C(C)=[C:2]2[CH2:1][CH2:4]1 (rearrangement): broken C4-H5; formed C1-C4, C1-H5, C2-N3; Ea = 118.2 ± 0.7 kcal/mol